Isomers by computed energy, kcal/mol (gas phase, no zero-point energy; best shapes found; machine-learned potential, ±0.6 kcal/mol)

isomer,energy
CCCB1COCO1,0
COCB1CCCO1,6
COB1CCCOC1,7
C=CCB(O)COC,10
C=COB(C)COC,21
CCCO/B=C\OC,60

isomer,energy
CS/C([O-])=C/CCO,0
CS/C=C(\[O-])CCO,2
CSC(=O)CC[CH-]O,52
[CH2-][SH+]/C([O-])=C/CCO,55

isomer,energy
CC1=CC(C(=O)S)CC1=S,0
CC1=C(S)CC(C(O)=S)=C1,1
CC1=CC(C(O)=S)CC1=S,2
CC1=CC(C(O)=S)C=C1S,10

isomer,energy
C=C(C)CC=C=C=S,0
C#CC(=S)CC(=C)C,2
CC1=CCC2=C(C1)S2,6
CC12C=C=C(C1)SC2,39

isomer,energy
CCC1(N)C=NCO1,0
C/C=C(N)/C=N\CO,16
CCC(=N)/C=N\CO,16
CC[C@@]12N[C@@H]1NCO2,24
CCC1(N)[CH-][NH+]=CO1,40

isomer,energy
O/N=C1\CNC=C1F,0
O/N=C1/CNC=C1F,3
O=NC1=C(F)CNC1,21
FC12CNCC1=NO2,29
C=NC/C(=C/F)N=O,35
[O-]/N=C1\C[NH+]=CC1F,43

isomer,energy
CCc1ccc(N(C)O)o1,0
CCC#CCC(=O)N(C)O,15
CCC#C/C=C(\[O-])[NH+](C)O,42
CCC1=C=CC(N(C)O)O1,67

isomer,energy
CC1=NN[C@@H](ON)[C@H]1C,0
C/C(=C\ON)C(C)N=N,27
C[C@H]([C@@H]1NO1)[C@@H](C)N=N,32

isomer,energy
CC1(N)S/C1=C/C#N,0
CC(N)(S)C#CC#N,19
CC([NH3+])([S-])C#CC#N,41

isomer,energy
C=C(F)C/C(=C\C)CO,0
C=C(F)/C=C/COCC,4
C=C(F)C[C@@H]1CO[C@H]1C,6
C=C(F)C[C-]1C[OH+]C1C,89